[1,4] shift of a group, calculated barrier (gas phase, no zero-point energy; closed-shell steps only)

barrier in kcal/mol
- NC1(Br)[C]N=PC1 → NC1=C=NP(Br)C1: 6 ± 2
- CNO/C(C)=C(/S)NC → CN[NH+](C)/C(S)=C(/C)[O-]: 15 ± 1
- CC(=O)C(=O)B1CC(=O)C1 → C=[B-]1CC(=O)[O+]=C1C(C)=O: 22 ± 1
- CS(=O)C(Br)C[O-] → COCC(Br)S[O-]: 52 ± 1
- CS(=O)(=O)C(Br)C[O-] → COCC(Br)S(=O)[O-]: 56 ± 1
- CS[Si](C)(C)CN → C[NH2+]C[Si](C)(C)[S-]: 68 ± 1